Lowest calculated barriers found (electronic energies, gas phase; products apart; closed-shell steps only)

From CN(SCON)P1CCO1
  C=C.CN(P=O)SCON   ΔE -3.3 ± 0.7 kcal/mol, barrier 34.8 ± 0.7 kcal/mol  (retro-[2+2] cycloaddition)
  C=O.C=PN(C)SCON   ΔE 37.0 ± 0.7 kcal/mol, barrier 57.5 ± 0.7 kcal/mol  (retro-[2+2] cycloaddition)
  CN(S[CH-]O[NH3+])P1CCO1   ΔE 58.8 ± 0.7 kcal/mol, barrier 60.6 ± 0.7 kcal/mol  ([1,3] hydrogen shift)


From CCC(C)(CNC)OCN
  C=N.CCC(C)(O)CNC   ΔE 15.4 ± 0.7 kcal/mol, barrier 56.9 ± 0.7 kcal/mol
  CC/C(C)=C\NC.NCO   ΔE 12.7 ± 0.7 kcal/mol, barrier 69.2 ± 0.7 kcal/mol
  C=C(CC)CNC.NCO   ΔE 17.7 ± 0.7 kcal/mol, barrier 70.9 ± 0.7 kcal/mol
  C=O.CCC(C)(N)CNC   ΔE 15.5 ± 0.7 kcal/mol, barrier 74.8 ± 0.7 kcal/mol  (loss of formaldehyde)
  CCC(C)CNC.NC=O   ΔE -7.6 ± 0.7 kcal/mol, barrier 90.0 ± 2.1 kcal/mol


From CC/C(Br)=C(/C)SO
  C/C=C(\Br)C(C)=S.O   ΔE 0.2 ± 0.6 kcal/mol, barrier 56.2 ± 0.6 kcal/mol  (loss of water)
  CCC(Br)C(C)=S=O   ΔE -5.1 ± 0.6 kcal/mol, barrier 71.1 ± 0.6 kcal/mol  ([1,4] hydrogen shift)
  C=C=C(Br)CC.[OH2+][S-]   ΔE 78.0 ± 0.6 kcal/mol, barrier 77.6 ± 0.6 kcal/mol


From CON(C)[C@@]1(Br)[SiH2][C@@]1(C)N
  CON(C)[C]C(C)(N)[SiH2]Br   ΔE -17.1 ± 0.8 kcal/mol, barrier 15.1 ± 0.8 kcal/mol
  C/N=C(\Br)C(C)(N)[SiH2]OC   ΔE -88.8 ± 0.8 kcal/mol, barrier 20.1 ± 0.7 kcal/mol
  C/N=C(/Br)C(C)(N)[SiH2]OC   ΔE -79.2 ± 0.7 kcal/mol, barrier 24.9 ± 0.7 kcal/mol
  CON(C)[C@H](Br)[C@]1(C)[NH2+][SiH-]1   ΔE -4.8 ± 0.7 kcal/mol, barrier 35.7 ± 0.7 kcal/mol


From C[C@@]1(P(N)S)C[C@H]1O
  C[C@@]1(P([NH3+])[S-])C[C@H]1O   ΔE 10.3 ± 0.6 kcal/mol, barrier 27.3 ± 0.6 kcal/mol  ([1,3] hydrogen shift)
  CC(C)(C=O)P(N)S   ΔE -19.0 ± 0.6 kcal/mol, barrier 71.2 ± 0.6 kcal/mol


From CC#COBCC
  CC=C=[O+]/[BH-]=C/C   ΔE 44.5 ± 2.1 kcal/mol, barrier 53.1 ± 0.5 kcal/mol  ([1,5] hydrogen shift)
  CC1[C]OBCC1   ΔE 17.6 ± 0.5 kcal/mol, barrier 67.3 ± 0.5 kcal/mol